Loss of ammonia, calculated barrier and reaction energy (gas phase, electronic energies; products apart; closed-shell steps only; from a machine-learned potential)

barrier, reaction energy in kcal/mol
CC1N/C1=C(\N)O | CC1NC1=C=O.N | 39.9 ± 0.5 | 17.7 ± 0.5
CC1=CC(N)C(C)=CN1 | Cc1ccc(C)nc1.N | 43.2 ± 0.6 | -13.4 ± 0.6
CC1=C(C)C([SiH3])(C=N)C1(N)N | CC1=C(C)C([SiH3])(C=N)C1=N.N | 56.8 ± 0.8 | 9.7 ± 0.8
NC1NN1 | C1=NN1.N | 58.7 ± 0.3 | 32.2 ± 0.3
CN[C@@H](N)[C@H]1CO1 | C/N=C\C1CO1.N | 61.6 ± 0.5 | 15.2 ± 0.5
CC(CCN)P(C)CF | C=CC(C)P(C)CF.N | 71.1 ± 0.7 | 11.5 ± 0.6